[1,3] hydrogen shift, calculated (gas phase, electronic energies; closed-shell steps only; ±0.6 kcal/mol)

(barrier, reaction energy; kcal/mol)
CPCC(=N)PC=O → CPCC(=N)/P=C/O: 48.6, +3.5
C=C1C=NCC1C=O → C=C1C=NC/C1=C/O: 67.9, +4.8
C[C@H](C=N)[C@@H](C)CCl → C/C(=C\N)C(C)CCl: 94.4, 0.0
NCN(O)SS → NC[NH+](O)S[S-]: 31.4, +9.5
C[C@@H]1O[C@@H](N)N1/N=C/O → C[C@@H]1O[C@@H](N)N1NC=O: 36.1, -8.9
C[C@@H]1N[C@@H](C=O)CCO[C@@H]1N → C[C@@H]1[NH2+][C@@H]([C-]=O)CCO[C@@H]1N: 60.6, +60.2
CCC(=O)C/C=N/C → CC/C(O)=C/C=N/C: 65.1, -1.8
CCC(=O)C/C=N/C → CC/C(O)=C\C=N\C: 62.4, +6.3
O=C1COC(=S)O1 → Oc1coc(=S)o1: 85.5, +21.5
N=C(Cl)C1CN1 → N/C(Cl)=C1\CN1: 74.4, +21.5
CC(C)(C)/[O+]=C/COC(F)(F)F → CC(C)(C)O[C]C[OH+]C(F)(F)F: 64.4, +63.8
CNCC(N)(O)CC=O → CNCC(N)(O)/C=C\O: 76.3, +8.3
CCC(=O)N(C#N)NC → C/C=C(\O)N(C#N)NC: 75.8, +21.0
C=C(O)P1CNC1 → CC(=O)P1CNC1: 57.5, -11.8
CCC(=O)CS → C/C=C(\O)CS: 74.1, +8.8